Lowest calculated barriers found (electronic energies, gas phase; products apart; ±0.7 kcal/mol)

COC(C)(C)C#COCS

| product | barrier (kcal/mol) | reaction energy (kcal/mol) | kind |
|---|---|---|---|
| C=S.COC(C)(C)C=C=O | 24 | -14 |  |
| C=O.CC(C)=C=COCS | 43 | 6 | loss of formaldehyde |
| C=S.COC(C)(C)C#CO | 50 | 18 |  |
| COC(=C=C(C)C)OCS | 51 | -10 | [1,3] shift of a group |

* * *

O=C=C1C2NN12

| product | barrier (kcal/mol) | reaction energy (kcal/mol) | kind |
|---|---|---|---|
| N=CN=C=C=O | 4 | -48 |  |
| O=C1NN2C=C12 | 32 | 12 | [1,3] shift of a group |